Retro-[2+2] cycloaddition, calculated barrier and reaction energy (gas phase, no zero-point energy; products apart; closed-shell steps only)

barrier, reaction energy in kcal/mol
COC1CCC1=O | C=C=O.C=COC | 50.3 ± 0.3 | 20.0 ± 0.3
O=C1CCC1[SiH3] | C=C.O=C=C[SiH3] | 53.1 ± 0.4 | 19.6 ± 0.4
C#CC1CCC1=O | C#CC=C.C=C=O | 54.8 ± 0.3 | 22.6 ± 0.3
C=CN1COC1Br | C=C/N=C/Br.C=O | 55.4 ± 2.1 | 7.7 ± 0.5
CSC1(Br)C=CO1 | C#C.CSC(=O)Br | 62.0 ± 0.5 | -0.5 ± 0.5